Lowest calculated barriers found (electronic energies, gas phase; reactants and products apart; closed-shell steps only)

{
  "reactant": "C=CCC1(SN)C(=C)OC1=C",
  "reactions_kcal_mol": [
    {
      "product": "C=CCC1=C(CSN)OC1=C",
      "barrier": 41.4,
      "reaction_energy": 9.2,
      "error": 0.8,
      "type": "[1,3] shift of a group"
    },
    {
      "product": "C=C1OC(=C)C12CC(C)NS2",
      "barrier": 58.6,
      "reaction_energy": -10.1,
      "error": 0.8
    }
  ]
}

---

{
  "reactant": "C=C=C(O)ON.CCC[C-]1[S+]2OC12Cl",
  "reactions_kcal_mol": [
    {
      "product": "C=C(C(=O)ON)[C@@]1(Cl)OS[C@@H]1CCC",
      "barrier": 19.6,
      "reaction_energy": -64.4,
      "error": 1.0
    },
    {
      "product": "C=C(C(=O)ON)[C@@]1(CCC)SO[C@@H]1Cl",
      "barrier": 27.2,
      "reaction_energy": -59.0,
      "error": 1.0
    }
  ]
}

---

{
  "reactant": "CC(NC(=O)F)C1CC1",
  "reactions_kcal_mol": [
    {
      "product": "CC(N=C=O)C1CC1.F",
      "barrier": 46.7,
      "reaction_energy": 17.0,
      "error": 0.6,
      "type": "loss of hydrogen fluoride"
    },
    {
      "product": "CC(/N=C(/O)F)C1CC1",
      "barrier": 56.5,
      "reaction_energy": 20.3,
      "error": 0.6,
      "type": "[1,3] hydrogen shift"
    },
    {
      "product": "C=CC1CC1.N=C(O)F",
      "barrier": 62.3,
      "reaction_energy": 39.8,
      "error": 0.6
    },
    {
      "product": "CC=C1CC1.N=C(O)F",
      "barrier": 71.5,
      "reaction_energy": 49.1,
      "error": 0.6
    },
    {
      "product": "CCC/C(C)=N\\C(=O)F",
      "barrier": 72.4,
      "reaction_energy": -4.6,
      "error": 0.6
    },
    {
      "product": "CC(OC(=N)F)C1CC1",
      "barrier": 77.2,
      "reaction_energy": 21.9,
      "error": 0.6,
      "type": "[1,3] shift of a group"
    },
    {
      "product": "C[C@@H]1N[C@](O)(F)[C@@H]2C[C@H]12",
      "barrier": 87.3,
      "reaction_energy": 11.5,
      "error": 0.6
    }
  ]
}

---

{
  "reactant": "C=C1CC(=S)SOC1CS",
  "reactions_kcal_mol": [
    {
      "product": "C=S.CC1=COSC(=S)C1",
      "barrier": 42.8,
      "reaction_energy": 26.9,
      "error": 0.7
    },
    {
      "product": "S=C1C[C@@H]2CSC[C@H]2OS1",
      "barrier": 57.7,
      "reaction_energy": -14.9,
      "error": 2.1
    },
    {
      "product": "C=C(CC(=S)S)C(=O)CS",
      "barrier": 60.5,
      "reaction_energy": -9.6,
      "error": 0.7
    }
  ]
}

---

{
  "reactant": "ClCC1CCSC1",
  "reactions_kcal_mol": [
    {
      "product": "C=C1CCSC1.Cl",
      "barrier": 61.9,
      "reaction_energy": 18.5,
      "error": 0.5,
      "type": "loss of hydrogen chloride"
    },
    {
      "product": "ClC1CCSCC1",
      "barrier": 70.4,
      "reaction_energy": -4.0,
      "error": 0.5
    },
    {
      "product": "ClC1CCCSC1",
      "barrier": 71.6,
      "reaction_energy": -4.3,
      "error": 0.5
    }
  ]
}

---

{
  "reactant": "ON1NC1=S.Oc1cnon1",
  "reactions_kcal_mol": [
    {
      "product": "O=c1cno[nH]1.ON1NC1=S",
      "barrier": 34.6,
      "reaction_energy": 8.6,
      "error": 0.8,
      "type": "hydrogen shift, carried by another molecule"
    }
  ]
}

---

{
  "reactant": "C=C(CC)C(F)(NC)OC",
  "reactions_kcal_mol": [
    {
      "product": "C=C(CC)/C(=N/C)OC.F",
      "barrier": 36.1,
      "reaction_energy": 14.4,
      "error": 0.7,
      "type": "loss of hydrogen fluoride"
    },
    {
      "product": "C=O.CC/C(C)=C(/F)NC",
      "barrier": 56.0,
      "reaction_energy": 20.8,
      "error": 0.7,
      "type": "loss of formaldehyde"
    },
    {
      "product": "C=C(CC)/C(F)=N/C.CO",
      "barrier": 61.2,
      "reaction_energy": 14.4,
      "error": 0.7,
      "type": "loss of methanol"
    },
    {
      "product": "C=C(CC)/C(F)=N\\C.CO",
      "barrier": 62.7,
      "reaction_energy": 19.2,
      "error": 0.7,
      "type": "loss of methanol"
    },
    {
      "product": "CC[C@@]1(C)N(C)[C@@]1(F)OC",
      "barrier": 72.8,
      "reaction_energy": 14.9,
      "error": 0.7
    }
  ]
}

---

{
  "reactant": "C=C/C(SOOC)=C(/Cl)Br",
  "reactions_kcal_mol": [
    {
      "product": "COOSC1=CCC1(Cl)Br",
      "barrier": 40.7,
      "reaction_energy": 4.1,
      "error": 0.7,
      "type": "ring closure (ring of 4)"
    }
  ]
}

---

{
  "reactant": "O=C1OC(=O)C1=S.OC1(F)CNC1",
  "reactions_kcal_mol": [
    {
      "product": "O=C(O)C(=S)C(=O)OC1(F)CNC1",
      "barrier": 24.2,
      "reaction_energy": -27.2,
      "error": 0.9
    },
    {
      "product": "O=C1OC(=O)C1SOC1(F)CNC1",
      "barrier": 35.5,
      "reaction_energy": -11.2,
      "error": 0.9,
      "type": "addition"
    },
    {
      "product": "O=C1OC(O)(OC2(F)CNC2)C1=S",
      "barrier": 39.2,
      "reaction_energy": -7.2,
      "error": 0.9,
      "type": "addition"
    }
  ]
}

---

{
  "reactant": "C=CC(N)(CC)CC(C)C",
  "reactions_kcal_mol": [
    {
      "product": "C/C=C(\\N)CC.C=C(C)C",
      "barrier": 54.5,
      "reaction_energy": 13.1,
      "error": 0.7
    },
    {
      "product": "C=C.C=C[C-]([NH3+])CC(C)C",
      "barrier": 76.6,
      "reaction_energy": 76.9,
      "error": 0.8,
      "type": "loss of ethylene"
    }
  ]
}

---

{
  "reactant": "C[C@@H](O)[C@@H](O)[C@@H](CON)OF",
  "reactions_kcal_mol": [
    {
      "product": "C[C@@H](O)[C@@H](O)O[C@H](F)CON",
      "barrier": 39.2,
      "reaction_energy": -81.3,
      "error": 0.9
    },
    {
      "product": "C[C@@H](O)[C@@H](O)C(=O)CON.F",
      "barrier": 40.5,
      "reaction_energy": -77.2,
      "error": 2.2,
      "type": "loss of hydrogen fluoride"
    },
    {
      "product": "CC(O)C=O.F.NOCC=O",
      "barrier": 45.5,
      "reaction_energy": -55.8,
      "error": 0.8
    }
  ]
}

---

{
  "reactant": "CC(O)(CS)C(S)=C=N",
  "reactions_kcal_mol": [
    {
      "product": "CC(=O)CS.NC#CS",
      "barrier": 43.0,
      "reaction_energy": 23.6,
      "error": 0.6
    },
    {
      "product": "C[C@@](O)(CS)[C@H]1SC1=N",
      "barrier": 43.4,
      "reaction_energy": -7.4,
      "error": 0.6
    },
    {
      "product": "C/C(CS)=C(\\S)C#N.O",
      "barrier": 44.4,
      "reaction_energy": -13.4,
      "error": 0.6,
      "type": "loss of water"
    },
    {
      "product": "CC(=O)CS.N=C=CS",
      "barrier": 68.1,
      "reaction_energy": 13.2,
      "error": 0.6
    },
    {
      "product": "C/C(=C/S)C(S)=C=N.O",
      "barrier": 69.6,
      "reaction_energy": 11.3,
      "error": 0.6,
      "type": "loss of water"
    },
    {
      "product": "CC1(CS)OC(N)=C1S",
      "barrier": 72.2,
      "reaction_energy": -4.0,
      "error": 0.7
    }
  ]
}